Addition, calculated (gas phase, electronic energies; relative to separate molecules; closed-shell steps only)

(reaction energy; kJ/mol)
CN(C)/C=C/N.O=C(F)NO>>CN(C)C(CN)N(O)C(=O)F  -89 ± 3
C#CC(O)O.CC1=CC(O)O1>>C=C1O[C@H](O)[C@H]1/C=C/C(O)O  -195 ± 2
CC(C)CPCl.NNC(N)=O>>CC(C)CP(Cl)C(N)(O)NN  27 ± 3
C#CC(S)C=N.Cc1cn[nH]c1S>>C=C(Sc1[nH]ncc1C)C(S)C=N  -166 ± 4
C#CC(=N)F.C/N=C(/Br)CN>>C=NC(Br)(CN)C(=C)C(=N)F  -167 ± 3
Cc1ccns1.S=C1NN1S>>C[C@H]1SN=C[C@@H]1SC1=NN1S  25 ± 3